Isomers by computed energy, eV (electronic energies, gas phase; best shapes found; ±0.012 eV)

O=C/C=C\C(=O)O < O=C1OC1/C=C\O < O=C1C=CCOO1 < O=C=C/C=C\OO
0.00, 1.42, 2.70, 3.86